[1,3] hydrogen shift, calculated reaction energy and barrier (gas phase, electronic energies; closed-shell steps only)

reaction energy, barrier in kcal/mol
CC1CCC(=O)C(=S)N1 → CC1CCC(=O)C(S)=N1: 5.0 ± 0.6, 35.8 ± 0.6
CC([O-])c1ccco1 → [CH2-]C(O)c1ccco1: 25.3 ± 0.3, 39.0 ± 0.3
C=C(O)/C(=C/N)OC(O)(O)F → CC(=O)/C(=C/N)OC(O)(O)F: -18.6 ± 0.8, 52.4 ± 0.8
CC(=O)[C@H]1OCC[C@H]1C → C/C(O)=C1\OCCC1C: 9.8 ± 0.4, 69.7 ± 0.4